[R]C(O)C(=O)CCF: calculated barriers for 5 substituents R (gas phase, no zero-point energy; products apart; closed-shell steps only; lowest routes found; machine-learned potential, ±0.6 kcal/mol)

R = isopropenyl: C=C(C)C(O)C(=O)CCF → C=C(C)C=O.O=CCCF

barrier, reaction energy (kcal/mol)
cyano: 107.0, 26.0
ethyl: 99.9, 21.3
H: 108.1, 26.5
isopropenyl: 102.2, 18.1
allyl: 103.2, 22.2